Easiest reactions found, calculated (gas phase, electronic energies; reactants and products apart; from a machine-learned potential)

Reactions of CCN(F)C(C)(N)CC

| product | barrier (eV) | reaction energy (eV) | kind |
|---|---|---|---|
| C/C=N/C(C)(N)CC.F | 2.01 ± 0.03 | -1.48 ± 0.03 | loss of hydrogen fluoride |
| CCN1NC1(C)CC.F | 2.49 ± 0.03 | -0.08 ± 0.03 | loss of hydrogen fluoride |
| C=C.CCC(C)(N)NF | 3.41 ± 0.03 | 1.04 ± 0.03 | loss of ethylene |
| C=NC(C)(N)CC.CF | 3.78 ± 0.03 | -0.69 ± 0.03 | loss of fluoromethane |
| CC.CCN(F)C(C)=N | 4.25 ± 0.03 | 0.61 ± 0.03 | loss of ethane |

---

Reactions of FC#C/C(F)=C\CF

| product | barrier (eV) | reaction energy (eV) | kind |
|---|---|---|---|
| FC=C=C(F)/C=C/F | 1.66 ± 0.02 | -0.63 ± 0.02 | [1,5] hydrogen shift |
| C=CC(F)=C=C(F)F | 2.15 ± 0.02 | -0.74 ± 0.02 | [1,5] shift of a group |
| FC#C[C@@]1(F)C[C@H]1F | 3.38 ± 0.09 | 0.56 ± 0.02 |  |

---

Reactions of CNC(=O)SC(C)C

| product | barrier (eV) | reaction energy (eV) | kind |
|---|---|---|---|
| C/N=C(/O)SC(C)C | 2.06 ± 0.02 | 0.73 ± 0.02 | [1,3] hydrogen shift |
| C=CC.CNC(O)=S | 2.19 ± 0.02 | 1.16 ± 0.02 | loss of propene |
| CC(C)S.CN=C=O | 2.26 ± 0.02 | 0.93 ± 0.02 |  |
| CNC(=S)OC(C)C | 2.63 ± 0.02 | 0.39 ± 0.02 | [1,3] shift of a group |
| C=CC.CNC(=O)S | 2.89 ± 0.02 | 1.15 ± 0.02 | loss of propene |
| COC(=N)SC(C)C | 3.31 ± 0.02 | 0.91 ± 0.02 | [1,3] shift of a group |

---

Reactions of BCCSCN.CC12NCN1O2

| product | barrier (eV) | reaction energy (eV) | kind |
|---|---|---|---|
| CC1=[NH+]CN([BH2-]CCSCN)O1 | 0.76 ± 0.04 | -1.82 ± 0.04 |  |

---

Reactions of CN(N)C1(C)CCC=N1

| product | barrier (eV) | reaction energy (eV) | kind |
|---|---|---|---|
| C=NN.CC1=NCCC1 | 2.15 ± 0.03 | 0.53 ± 0.03 |  |
| CC1=CCC=N1.CNN | 3.16 ± 0.03 | 0.90 ± 0.03 |  |
| CN1N[C@@H]2CC[C@@]1(C)N2 | 3.37 ± 0.09 | 0.03 ± 0.03 |  |

---

Reactions of ONN(Br)N1C(=S)N1COF

| product | barrier (eV) | reaction energy (eV) | kind |
|---|---|---|---|
| ON/[N+](Br)=N\C([S-])=N\COF | 0.08 ± 0.03 | -0.66 ± 0.03 | ring opening |
| FOC[NH+]1N=C1[S-].O/N=N/Br | 0.68 ± 0.03 | -0.82 ± 0.04 |  |
| ONN(Br)N1S/C1=N\COF | 0.69 ± 0.09 | -0.74 ± 0.03 | [1,3] shift of a group |
| Br.O/N=N\N1C(=S)N1COF | 0.92 ± 0.04 | -0.86 ± 0.03 | loss of hydrogen bromide |
| F.O=CN1C(=S)N1N(Br)NO | 1.69 ± 0.09 | -3.31 ± 0.03 | loss of hydrogen fluoride |
| ONN(Br)N1C(=S)N1C(O)F | 2.46 ± 0.04 | -3.70 ± 0.03 |  |